Lowest calculated barriers found (gas phase, no zero-point energy; reactants and products apart; closed-shell steps only; from a machine-learned potential)

CCSSCC.N#CC1(Br)C=C1
- CCSS[C@@H](C)[C@H]1C[C@@]1(Br)C#N: Ea = 75.0 ± 0.8 kcal/mol; energy change -48.2 ± 0.8 kcal/mol
- CCSSC(C)N[C]C1(Br)C=C1: Ea = 85.1 ± 2.2 kcal/mol; energy change +21.1 ± 0.8 kcal/mol

CCCC(O)OC
- CCCC=O.CO: Ea = 45.8 ± 0.3 kcal/mol; energy change +14.4 ± 0.3 kcal/mol
- CC/C=C/OC.O: Ea = 67.7 ± 0.3 kcal/mol; energy change +18.1 ± 0.3 kcal/mol
- CC/C=C\O.CO: Ea = 72.5 ± 0.3 kcal/mol; energy change +23.0 ± 0.3 kcal/mol
- CC/C=C/O.CO: Ea = 72.8 ± 0.3 kcal/mol; energy change +23.0 ± 0.3 kcal/mol
- CCC.COC=O: Ea = 83.6 ± 0.3 kcal/mol; energy change +0.8 ± 0.3 kcal/mol
- CCC(CO)OC: Ea = 107.8 ± 0.3 kcal/mol; energy change +7.8 ± 0.3 kcal/mol

CC1=C(F)C2C(F)=CN12
- Cc1ncc(F)cc1F: Ea = 27.6 ± 0.6 kcal/mol; energy change -81.2 ± 0.7 kcal/mol
- C=C1N2C[C@@]3(F)[C@@H]2[C@@]13F: Ea = 56.5 ± 0.8 kcal/mol; energy change +16.5 ± 0.7 kcal/mol
- C[C@]12[C@@H]3C(F)=C([C@@H]1F)N32: Ea = 79.9 ± 0.7 kcal/mol; energy change +41.0 ± 0.7 kcal/mol

C#CCNN(C)C=S
- C#CC[N-]/[N+](C)=C\S: Ea = 31.8 ± 0.6 kcal/mol; energy change +30.7 ± 0.6 kcal/mol
- C#CC=N.C/N=C/S: Ea = 48.8 ± 0.6 kcal/mol; energy change +7.2 ± 0.6 kcal/mol
- CN1CSC=C=CN1: Ea = 56.6 ± 0.6 kcal/mol; energy change +13.8 ± 0.6 kcal/mol
- C#CC=N.C/N=C\S: Ea = 57.7 ± 0.7 kcal/mol; energy change +7.0 ± 0.6 kcal/mol
- C/N=C/S/C=C1/CN1: Ea = 68.0 ± 2.1 kcal/mol; energy change -7.2 ± 0.6 kcal/mol

CC[C@@]1(O)SCO[C@@]1(C)C#N
- CCC(=O)C(C)(C#N)OCS: Ea = 48.0 ± 0.8 kcal/mol; energy change +11.5 ± 0.8 kcal/mol
- C/C=C(/O)C(C)(C#N)OCS: Ea = 65.0 ± 0.8 kcal/mol; energy change +23.8 ± 0.8 kcal/mol
- CCC(O)(SC=O)C(C)=C=N: Ea = 70.1 ± 0.8 kcal/mol; energy change +18.4 ± 0.8 kcal/mol
- C/C=C1\SCOC1(C)C#N.O: Ea = 71.6 ± 0.8 kcal/mol; energy change +13.9 ± 0.8 kcal/mol
- CC[C@@]1(O)S[C@H]2N[C][C@]1(C)O2: Ea = 80.6 ± 0.8 kcal/mol; energy change +36.5 ± 0.8 kcal/mol
- C[C@@]12OCS[C@]1(O)CCC2=N: Ea = 93.4 ± 0.8 kcal/mol; energy change -3.1 ± 0.8 kcal/mol
- CCC(=O)SCOC(C)C#N: Ea = 94.4 ± 0.8 kcal/mol; energy change +2.5 ± 0.8 kcal/mol

CCC(P)=C=C(Cl)C(=O)O
- CCC(=P)/C=C(/Cl)C(=O)O: Ea = 40.3 ± 0.7 kcal/mol; energy change -10.2 ± 0.7 kcal/mol
- CCC1=[PH]=C1C(Cl)=C(O)O: Ea = 42.2 ± 0.7 kcal/mol; energy change +14.3 ± 0.7 kcal/mol
- CCC(=P)C#CC(=O)O.Cl: Ea = 52.2 ± 0.7 kcal/mol; energy change +15.8 ± 0.7 kcal/mol
- CCC#C/C(Cl)=C(/O)OP: Ea = 57.2 ± 0.7 kcal/mol; energy change +19.9 ± 0.7 kcal/mol

COC(O)(CC1CC1)B(O)O
- CO[B-](O)(O)C(=[OH+])CC1CC1: Ea = 19.9 ± 0.8 kcal/mol; energy change +12.0 ± 0.8 kcal/mol
- CO.O=C(CC1CC1)B(O)O: Ea = 46.6 ± 0.8 kcal/mol; energy change +10.8 ± 0.8 kcal/mol
- C=C(C)CC(O)(OC)B(O)O: Ea = 76.2 ± 2.1 kcal/mol; energy change -7.2 ± 0.8 kcal/mol

COC(O)(C[SiH3])c1ccc(C#N)cc1
- CO.N#Cc1ccc(C(=O)C[SiH3])cc1: Ea = 44.3 ± 1.0 kcal/mol; energy change +9.7 ± 1.0 kcal/mol
- CO[C@@]1(O)C[SiH2][C@H]2C=C(C#N)CC=C21: Ea = 70.2 ± 1.0 kcal/mol; energy change +10.2 ± 1.0 kcal/mol
- COC(=O)c1ccc(C#N)cc1.C[SiH3]: Ea = 85.5 ± 1.0 kcal/mol; energy change -4.6 ± 1.0 kcal/mol

C/C=N\C(=O)F.Cc1nn(Cl)[nH]so1
- CC=N.Cc1nn(Cl)n(C(=O)F)so1: Ea = 34.4 ± 1.0 kcal/mol; energy change +2.6 ± 1.0 kcal/mol

COC(O)(CN)CN(C)C
- CN(C)CC(=O)CN.CO: Ea = 47.1 ± 0.7 kcal/mol; energy change +13.9 ± 0.7 kcal/mol
- CN(C)/C=C(/O)CN.CO: Ea = 71.3 ± 0.7 kcal/mol; energy change +22.7 ± 0.7 kcal/mol
- CN.COC(=O)CN(C)C: Ea = 87.6 ± 0.7 kcal/mol; energy change +3.9 ± 0.7 kcal/mol
- CO[C@@H](CN)[C@@H](O)N(C)C: Ea = 94.2 ± 0.7 kcal/mol; energy change +7.5 ± 0.7 kcal/mol

C=NC(S)(CC)SCO
- C=NC(=S)CC.OCS: Ea = 35.5 ± 0.6 kcal/mol; energy change +13.0 ± 0.6 kcal/mol
- CC/C(S)=N/C.OC=S: Ea = 40.9 ± 0.6 kcal/mol; energy change -0.9 ± 0.6 kcal/mol
- CC/C(S)=N/CSCO: Ea = 50.1 ± 0.6 kcal/mol; energy change -8.8 ± 0.6 kcal/mol
- C=NC(S)(S)CC.C=O: Ea = 55.4 ± 0.6 kcal/mol; energy change +20.6 ± 0.6 kcal/mol
- C/N=C(\S)SCO.C=C: Ea = 55.5 ± 0.6 kcal/mol; energy change +14.4 ± 0.6 kcal/mol
- C=NC(=S)SCO.CC: Ea = 75.2 ± 0.7 kcal/mol; energy change +7.5 ± 0.6 kcal/mol

COC(C)(O)COc1ccccc1
- CC(=O)COc1ccccc1.CO: Ea = 48.3 ± 0.5 kcal/mol; energy change +13.0 ± 0.5 kcal/mol
- COC(C)=O.COc1ccccc1: Ea = 86.9 ± 0.5 kcal/mol; energy change -0.9 ± 0.5 kcal/mol
- C.COC(=O)COc1ccccc1: Ea = 87.1 ± 0.6 kcal/mol; energy change -0.8 ± 0.5 kcal/mol